Calculated reactions, lowest barriers found (gas phase, no zero-point energy; products apart; closed-shell steps only; machine-learned potential)

From CC(O)(ON)C(=N)N
* CC(=O)C(=N)N.NO, energy change 13.4 ± 0.6 kcal/mol, barrier 49.6 ± 0.6 kcal/mol
* CC(O)=C(N)N.N=O, energy change 46.7 ± 2.1 kcal/mol, barrier 58.8 ± 0.6 kcal/mol
* CC(=O)O.N=C(N)N, energy change -45.0 ± 0.6 kcal/mol, barrier 69.3 ± 0.6 kcal/mol
* C=C(ON)C(=N)N.O, energy change 23.9 ± 0.6 kcal/mol, barrier 82.0 ± 0.6 kcal/mol